Calculated reaction energies (gas phase, no zero-point energy; reactants and products apart; machine-learned potential, ±0.6 kcal/mol)

Reactions of C=CC=C.CC(=N)Br
1. CC1(Br)CC=CCN1; ΔE = -34.1 kcal/mol  ([4+2] cycloaddition)
2. C=CC(C)Br.CC#N; ΔE = -14.7 kcal/mol
3. Br.C=CC=C.CC#N; ΔE = 4.5 kcal/mol  (loss of hydrogen bromide)
4. C=CC(CBr)C(C)=N; ΔE = -17.2 kcal/mol
5. C=CC(Br)CC(C)=N; ΔE = -18.9 kcal/mol
6. C=CC(C)NC(=C)Br; ΔE = -5.8 kcal/mol  (addition)
7. C=CCCNC(=C)Br; ΔE = -5.3 kcal/mol  (addition)
8. C/C=C\CCC(=N)Br; ΔE = -20.5 kcal/mol  (addition)